Isomers, calculated energies in kJ/mol (electronic energies, gas phase; best shapes found; ±1.4 kJ/mol)

O=C(CO)CCl < O/C=C(/O)CCl < OC/C(O)=C\Cl < OC1(CCl)CO1 < OCC1(Cl)CO1 < C=C(CO)OCl
0, 43, 46, 74, 94, 228

CC1(C)CC(=O)CO1 < CC1COCC(=O)C1 < CC(C)=CC(=O)CO < C=C(C)CC(=O)CO < CC1(C)CC(=O)C1O < CC1=CC(CO)OC1 < C=C1COC(CO)C1 < C=C(C)/C=C(/O)CO < C=C(C)C/C(O)=C\O < C=C1CC(O)(CO)C1
0, 18, 32, 46, 54, 67, 80, 97, 102, 122